Lowest calculated barriers found (electronic energies, gas phase; reactants and products apart; closed-shell steps only; from a machine-learned potential)

{
  "reactant": "N[C@H]1N2C[C@]12N=O",
  "reactions_kcal_mol": [
    {
      "product": "N=CN1C/C1=N/O",
      "reaction_energy": -24.4,
      "barrier": 12.8,
      "error": 0.6
    }
  ]
}

* * *

{
  "reactant": "CC1=C([SiH3])P1.OC/C=N\\O",
  "reactions_kcal_mol": [
    {
      "product": "C=C1P[C@]1([SiH3])[C@H](CO)NO",
      "reaction_energy": -12.1,
      "barrier": 34.9,
      "error": 0.7,
      "type": "addition"
    },
    {
      "product": "C[C@H]1P[C@]1([SiH3])[C@H](CO)N=O",
      "reaction_energy": -15.8,
      "barrier": 35.5,
      "error": 0.7,
      "type": "addition"
    },
    {
      "product": "C[C@H]1P[C@]1([SiH3])O/N=C\\CO",
      "reaction_energy": -21.1,
      "barrier": 55.3,
      "error": 0.7,
      "type": "addition"
    }
  ]
}

* * *

{
  "reactant": "CO[C@]12CSO[C@H]1C2",
  "reactions_kcal_mol": [
    {
      "product": "C=C1OSCC1OC",
      "reaction_energy": -12.1,
      "barrier": 65.8,
      "error": 0.6
    },
    {
      "product": "COC1=C(C)OSC1",
      "reaction_energy": -14.3,
      "barrier": 66.6,
      "error": 2.1
    },
    {
      "product": "COC1(CSO)C=C1",
      "reaction_energy": 26.5,
      "barrier": 76.4,
      "error": 0.6
    },
    {
      "product": "C1=C2CC2OS1.CO",
      "reaction_energy": 47.3,
      "barrier": 77.2,
      "error": 0.6,
      "type": "loss of methanol"
    },
    {
      "product": "CC[C@@]12CSO[C@@H]1O2",
      "reaction_energy": -17.6,
      "barrier": 90.8,
      "error": 0.6
    }
  ]
}

* * *

{
  "reactant": "COCC/C=C/O",
  "reactions_kcal_mol": [
    {
      "product": "COCCCC=O",
      "reaction_energy": -9.1,
      "barrier": 61.9,
      "error": 0.3,
      "type": "[1,3] hydrogen shift"
    }
  ]
}

* * *

{
  "reactant": "CCC(=C=C(F)Cl)CC",
  "reactions_kcal_mol": [
    {
      "product": "C=C.CCC#CC(F)Cl",
      "reaction_energy": 26.7,
      "barrier": 57.0,
      "error": 0.6,
      "type": "loss of ethylene"
    },
    {
      "product": "C/C=C(/C#CF)CC.Cl",
      "reaction_energy": 29.6,
      "barrier": 62.9,
      "error": 0.7,
      "type": "loss of hydrogen chloride"
    },
    {
      "product": "C/C=C(/C#CCl)CC.F",
      "reaction_energy": 13.8,
      "barrier": 69.1,
      "error": 0.7,
      "type": "loss of hydrogen fluoride"
    }
  ]
}

* * *

{
  "reactant": "CPC[C@](N)(CO)[C@H]1CO1",
  "reactions_kcal_mol": [
    {
      "product": "CPCC(N)(CO)CC=O",
      "reaction_energy": -21.8,
      "barrier": 60.3,
      "error": 2.1
    },
    {
      "product": "CPCC(N)(CO)C(C)=O",
      "reaction_energy": -26.1,
      "barrier": 67.0,
      "error": 2.1
    },
    {
      "product": "C=O.CPC[C@@H](N)[C@H]1CO1",
      "reaction_energy": 23.8,
      "barrier": 100.3,
      "error": 0.7,
      "type": "loss of formaldehyde"
    }
  ]
}